Calculated reaction energies (gas phase, no zero-point energy; reactants and products apart; ±0.7 kcal/mol)

product, reaction energy (kcal/mol)

From CC/C(N)=C(/CCl)C(=O)O
C/C=C(\N)C(CCl)=C(O)O	24  ([1,5] hydrogen shift)

From CCCN1COO1
CCC[N+](=O)C[O-]	-32  (ring opening)
C=O.CCCN=O	-44  (retro-[2+2] cycloaddition)

From CO/N=C(\C)Br.FC(Cl)=C1NN1
CON[C@@](C)(Br)[C@](F)(Cl)C1=NN1	-17  (addition)
C=C(Br)N(OC)C1(C(F)Cl)NN1	-25  (addition)

From C/N=C(\C)C#CCN
C/N=C(\C)C1=[C-]C[NH2+]1	45  (ring closure (ring of 4))
CNC(C)=C=C=CN	4  ([1,5] hydrogen shift)
CNC(C)=C=C1CN1	23
C[N-]C(C)=C=CC=[NH2+]	24  ([1,2] hydrogen shift)
C#C/C(C)=N/C.C=N	25
C/N=C(C)/C=C1\CN1	4

From CC/C(C)=C(/C)C(F)(P)Cl
CC/C(C)=C(/C)C(F)=P.Cl	12  (loss of hydrogen chloride)
C=C(CC)/C(C)=C(\F)P.Cl	13  (loss of hydrogen chloride)
C/C=C(C)\C(C)=C(/F)P.Cl	11  (loss of hydrogen chloride)
CC/C(C)=C(/C)C(=P)Cl.F	6  (loss of hydrogen fluoride)
CC[C@@H](C)[C@]1(C)P[C@@]1(F)Cl	-2

From CN(C)/C=C\CS
CN(C)C1CCS1	-5
CN(C)CC1CS1	-2

From CC[C@@]1(C)O[C@@H](N)C1=S
CC[C@@]1(C)OC(=[NH2+])[C@H]1[S-]	6  ([1,2] hydrogen shift)
CCC(C)(O)C(=S)C=N	-7

From N[C@@H](Cl)[C@H]1S[C@@H](O)COC1=S
Cl.N/C=C1\SC(O)COC1=S	8  (loss of hydrogen chloride)
Cl.N=C[C@H]1S[C@@H](O)COC1=S	14  (loss of hydrogen chloride)
O[C@H]1CO[C@@]2(S)N[C@@H](Cl)[C@H]2S1	12
N[C@@H](Cl)[C@@H](S)C(=S)OCC=O	8
N[C@@H](Cl)[C@H]1S[C@H](CO)OC1=S	-5